Ring closure (ring of 4), calculated barrier (electronic energies, gas phase; closed-shell steps only; from a machine-learned potential)

barrier in kcal/mol
- C/C(C=O)=C(\F)C1CO1 → CC1=CO[C@]1(F)[C@@H]1CO1: 45.4 ± 0.6
- C=CC(=C=S)C(=S)CF → FCC(=S)C1=CCC1=S: 31.0 ± 0.6
- CC(C)=C/C=C(/C)C(=S)Cl → CC1(C)C=CC1(C)C(=S)Cl: 35.3 ± 0.7
- C=C/C(=C/C)ON → CC1CC=C1ON: 40.5 ± 0.5
- C/C=C/C(CC)=C(/C)F → CCC1=C[C@H](C)[C@]1(C)F: 49.6 ± 0.6
- C=CC(O)=C=O → O=C1CC=C1O: 22.3 ± 0.2
- C#CC1(Br)NCC1=C → C=C1C[NH+]2C=[C-]C12Br: 57.4 ± 0.6
- O=Nc1cnsc1 → C1=NSC2ON=C12: 48.3 ± 0.5
- CC/C(C)=N\C=C(N)N → CCC1(C)N=CC1(N)N: 51.9 ± 0.6
- C=NC1=C(C)CCCC1=S → CC12CCCC(=S)C1=NC2: 44.4 ± 0.8